Calculated reactions and barriers (gas phase, no zero-point energy; closed-shell steps only; ±2 kJ/mol)

COC(=O)c1cc[cH:1]c([O-:2])c1>>COC(=O)c1cc[c-:1]c([OH:2])c1
broken C1–H3; formed O2–H3
barrier 233 kJ/mol   ΔE 152 kJ/mol

COC(=O)c1cccc([O-:2])[cH:1]1>>COC(=O)c1cccc([OH:2])[c-:1]1
broken C1–H3; formed O2–H3
barrier 234 kJ/mol   ΔE 155 kJ/mol

COC(=O)c1cc([O-:2])c[cH:1]c1>>CO/C([O-])=C1\C=C([OH:2])C=[C:1]=C1
broken C1–H3; formed O2–H3
barrier 609 kJ/mol   ΔE 204 kJ/mol

[O-]c1cccc([SH:2])[cH:1]1>>O=C1C=CC=C([S-:2])[CH2:1]1
broken S2–H3; formed C1–H3
barrier 176 kJ/mol   ΔE -9 kJ/mol

Sc1cccc([O-:2])[cH:1]1>>Sc1cccc([OH:2])[c-:1]1
broken C1–H3; formed O2–H3
barrier 226 kJ/mol   ΔE 138 kJ/mol

Sc1cc[cH:1]c([O-:2])c1>>Sc1cc[c-:1]c([OH:2])c1
broken C1–H3; formed O2–H3
barrier 237 kJ/mol   ΔE 159 kJ/mol

Sc1cc([O-:2])c[cH:1]c1>>Sc1cc([OH:2])c[c-:1]c1
broken C1–H3; formed O2–H3
barrier 602 kJ/mol   ΔE 200 kJ/mol